Substitution at oxygen: 10 computed examples (gas phase, electronic energies; relative to the pair in contact; products in contact; closed-shell steps only; machine-learned potential)

(barrier, reaction energy; kcal/mol)
C#CCCC(=O)OC.CC#[O+] → C#CCCC#[O+].COC(C)=O: 3 ± 1, -7 ± 1
CC(=O)OCCl.O=[N+]=O → CC#[O+].O=[N+]([O-])OCCl: 15 ± 1, 4 ± 1
C=[O+]C.CC(=O)OCOC(F)(F)F → C=[O+]C(C)=O.COCOC(F)(F)F: 20 ± 1, 18 ± 1
C=[N+]([O-])[O-].CP(C)C#N → C=N[O-].CP(C)(=O)C#N: 33 ± 1, -42 ± 2
CC(=O)OCCl.O=[N+]=O → CC#[O+].O=NOOCCl: 41 ± 1, 32 ± 1
COC(=O)CS(C)=O.[C-]#N → COC(=O)CSC.N#C[O-]: 68 ± 1, -35 ± 1
COC(=O)CS(C)(=O)=O.[C-]#N → COC(=O)CS(C)=O.N#C[O-]: 74 ± 1, -17 ± 1
CC(=O)OCc1ccccc1.[C-]#N → C[C]OCc1ccccc1.[N-]=C=O: 74 ± 1, 44 ± 1
CCCC(=O)OC.[C-]#N → CCC[C]OC.[N-]=C=O: 78 ± 1, 44 ± 1
COC(=O)CS.[C-]#N → COC#N.O=[C-]CS: 98 ± 2, 58 ± 1